Computed reactant, transition state and product (gas phase, no zero-point energy; machine-learned potential, ±0.7 kcal/mol)

C[BH-](C)[O+](C)COC(F)(F)F → C[BH-](C)[O+](C)CF.O=C(F)F

Start (Å)
C 0.474 -0.833 0.729
O 0.052 -0.091 -0.383
C -0.803 -0.857 -1.251
O 1.406 -1.810 0.280
C 1.208 -3.056 0.741
F 1.234 -3.110 2.075
F 0.026 -3.559 0.361
F 2.161 -3.829 0.266
H -0.377 -1.309 1.218
H 0.980 -0.143 1.390
H -0.296 -1.777 -1.518
H -0.974 -0.249 -2.130
H -1.743 -1.063 -0.741
C 0.637 2.275 0.689
B -0.643 1.478 0.167
C -1.330 2.084 -1.136
H 1.428 2.318 -0.063
H 1.077 1.923 1.624
H 0.330 3.307 0.873
H -1.397 1.043 1.010
H -2.209 1.547 -1.497
H -0.631 2.201 -1.968
H -1.673 3.089 -0.880

Saddle point (Å), 55 kcal/mol above the start
C 0.059 -0.792 0.772
O 0.171 -0.714 -0.475
C -0.766 -1.472 -1.289
O 2.227 -1.797 1.517
C 1.863 -2.951 1.349
F 1.815 -3.793 2.408
F 0.383 -2.992 0.912
F 2.415 -3.675 0.340
H -0.825 -1.225 1.220
H 0.826 -0.307 1.354
H -0.361 -2.476 -1.361
H -0.795 -0.969 -2.247
H -1.739 -1.472 -0.807
C 0.406 2.805 0.432
B -0.864 2.025 -0.015
C -1.488 2.154 -1.438
H 1.052 3.125 -0.384
H 1.001 2.303 1.193
H 0.032 3.716 0.918
H -1.443 1.360 0.806
H -2.135 1.331 -1.737
H -0.760 2.359 -2.221
H -2.140 3.038 -1.390

Product (Å), +5 kcal/mol from the start
C -0.261 -1.065 0.862
O -0.424 -0.450 -0.381
C -1.285 -1.212 -1.244
O 2.811 -0.755 1.855
C 2.991 -1.899 1.678
F 2.756 -2.854 2.541
F 0.488 -2.207 0.697
F 3.480 -2.443 0.595
H -1.224 -1.360 1.277
H 0.282 -0.377 1.496
H -0.908 -2.229 -1.298
H -1.247 -0.741 -2.217
H -2.302 -1.192 -0.854
C 0.505 1.970 0.233
B -0.889 1.296 -0.126
C -1.555 1.739 -1.500
H 1.215 1.931 -0.596
H 1.009 1.579 1.119
H 0.317 3.027 0.437
H -1.658 1.122 0.793
H -2.492 1.238 -1.748
H -0.881 1.657 -2.357
H -1.796 2.802 -1.404

Changing bonds at start, saddle and product (Å; atoms numbered as listed): C1–O4 1.42, 2.50, 3.24; C5–F7 1.34, 1.54, 2.71; C1–F7 2.79, 2.23, 1.38


C=CC(C)[O-] → [CH-]=CC(C)O ([1,4] hydrogen shift)

Start (Å)
C -0.433 1.246 0.910
C 0.258 -0.125 0.675
O -0.375 -1.134 1.272
C 0.434 -0.278 -0.834
C -0.007 -1.352 -1.495
H 0.099 2.084 0.440
H -0.494 1.419 1.985
H -1.450 1.195 0.512
H 1.317 0.036 1.040
H 0.939 0.525 -1.372
H -0.498 -2.126 -0.915
H 0.111 -1.462 -2.566

Saddle point (Å), 20 kcal/mol above the start
C -0.447 1.189 0.885
C 0.304 -0.095 0.533
O -0.380 -1.223 0.956
C 0.488 -0.230 -0.985
C -0.026 -1.372 -1.458
H 0.088 2.073 0.522
H -0.574 1.275 1.967
H -1.434 1.159 0.421
H 1.303 -0.030 1.007
H 0.987 0.577 -1.529
H -0.442 -1.725 -0.135
H 0.033 -1.567 -2.533

Product (Å), +17 kcal/mol from the start
C -0.450 1.174 0.863
C 0.302 -0.102 0.506
O -0.387 -1.220 1.016
C 0.466 -0.269 -0.998
C -0.014 -1.387 -1.571
H 0.088 2.053 0.497
H -0.573 1.261 1.944
H -1.435 1.148 0.397
H 1.296 -0.047 0.981
H 0.973 0.571 -1.497
H -0.508 -1.754 0.174
H 0.141 -1.399 -2.661

Bond lengths, start to saddle to product (Å; atoms in order): C5–H11 1.08, 1.43, 1.85; O3–H11 2.40, 1.20, 1.01


C/C=N\SC1=NSCO1 → C=CN1SC12NSCO2

Start (Å)
C -1.169 2.059 2.128
C -1.650 1.332 0.914
N -1.006 0.436 0.264
S 0.523 0.028 0.878
C 1.026 -1.071 -0.377
N 1.762 -2.077 -0.105
S 2.323 -2.749 -1.571
C 1.079 -1.811 -2.513
O 0.742 -0.718 -1.654
H -0.259 2.612 1.892
H -1.918 2.752 2.501
H -0.921 1.351 2.921
H -2.636 1.557 0.516
H 1.487 -1.415 -3.437
H 0.184 -2.404 -2.692

Saddle point (Å), 48 kcal/mol above the start
C -0.780 0.600 1.982
C -1.272 1.168 0.816
N -0.643 1.748 -0.213
S 1.080 1.862 -0.009
C 1.124 0.201 -0.506
N 0.875 -0.787 0.336
S 0.593 -2.268 -0.520
C 0.471 -1.315 -2.061
O 1.216 -0.119 -1.801
H 0.185 0.906 2.368
H -1.490 0.195 2.688
H 0.159 -0.474 1.155
H -2.331 1.038 0.602
H 0.940 -1.843 -2.882
H -0.557 -1.035 -2.286

Product (Å), +29 kcal/mol from the start
C -0.292 1.697 2.401
C -0.829 1.234 1.277
N -0.186 1.203 0.013
S 1.596 0.979 -0.014
C 0.193 -0.039 -0.517
N -0.043 -1.264 0.183
S 0.682 -2.457 -0.814
C 0.443 -1.422 -2.331
O -0.080 -0.196 -1.867
H 0.743 2.004 2.437
H -0.888 1.769 3.296
H -1.048 -1.419 0.214
H -1.864 0.924 1.215
H 1.415 -1.280 -2.801
H -0.274 -1.851 -3.025

Changing bonds at start, saddle and product (Å; atoms numbered as listed): C1–H12 1.09, 1.65, 3.88; N3–C5 2.61, 2.37, 1.40; N6–H12 5.30, 1.13, 1.02